Lowest calculated barriers found (electronic energies, gas phase; products apart; closed-shell steps only; from a machine-learned potential, ±0.7 kcal/mol)

# N[C@H](C(=O)NC[C@H]1CO1)c1ccc(Cl)cc1
* N[C@@]1(c2ccc(Cl)cc2)O[C@H]1NC[C@H]1CO1, activation energy 64.3 kcal/mol   energy change 34.5 kcal/mol
* NC(C(=O)N/C=C/CO)c1ccc(Cl)cc1, activation energy 65.1 kcal/mol   energy change -13.4 kcal/mol


# CS(=O)(=O)CNC(=O)CN
* C=NC(=O)CN.CS(=O)O, activation energy 48.8 kcal/mol   energy change 40.9 kcal/mol
* C=S1(=O)CNC(O)(CN)O1, activation energy 62.3 kcal/mol   energy change 56.6 kcal/mol
* CS(=O)(O)=CNC(=O)CN, activation energy 62.6 kcal/mol   energy change 46.0 kcal/mol
* C=S(=O)(O)CNC(=O)CN, activation energy 66.5 kcal/mol   energy change 42.5 kcal/mol
* CS(=O)(=O)CNC1(O)CN1, activation energy 70.5 kcal/mol   energy change 38.3 kcal/mol
* CS1(=O)(O)CN/C(=C\N)O1, activation energy 74.2 kcal/mol   energy change 65.8 kcal/mol